CC#CCC(=O)F with 11 partners: lowest calculated barriers found (electronic energies, gas phase; reactants and products apart; closed-shell steps only; ±3 kJ/mol)

- dimethylborane → CC#CCC(F)OB(C)C (barrier 34 kJ/mol, reaction energy -192 kJ/mol)
- formonitrile oxide → Cc1cnoc1CC(=O)F (barrier 64 kJ/mol, reaction energy -325 kJ/mol)
- vinyl alcohol → CC#CCC(O)(F)CC=O (barrier 75 kJ/mol, reaction energy -76 kJ/mol)
- ammonia → CC#CCC(N)=O.F (barrier 94 kJ/mol, reaction energy -39 kJ/mol)
- methylamine → CC#CCC(O)(F)NC (barrier 106 kJ/mol, reaction energy -44 kJ/mol)
- isoprene → CC1=CCC(C)=C(CC(=O)F)C1 (barrier 111 kJ/mol, reaction energy -246 kJ/mol)
- ethanol → CC#CCC(O)(F)OCC (barrier 136 kJ/mol, reaction energy -43 kJ/mol)
- hydrogen cyanide → CC(=C=CC(=O)F)C=N (barrier 138 kJ/mol, reaction energy -60 kJ/mol)
- hydrogen chloride → CC#CCC(=O)Cl.F (barrier 138 kJ/mol, reaction energy 12 kJ/mol)
- cyclopentadiene → C=C=C(CC(=O)F)C1C=CCC1 (barrier 146 kJ/mol, reaction energy -80 kJ/mol)
- hydrogen peroxide → C/C=C(\CC(=O)F)OO (barrier 209 kJ/mol, reaction energy -125 kJ/mol)